Computed reactions, easiest found (gas phase, electronic energies; reactants and products apart; closed-shell steps only; from a machine-learned potential)

Reactant: NC#CC=O.O=COC1CC1
Product: N=C=C(C=O)C(O)OC1CC1
Barrier: 26 ± 1 kcal/mol
Reaction energy: -17 ± 1 kcal/mol

Reactant: NC#CC=O.O=COC1CC1
Product: NC(=C=C=O)C(O)OC1CC1
Barrier: 34 ± 1 kcal/mol
Reaction energy: -19 ± 1 kcal/mol

Reactant: NC#CC=O.O=COC1CC1
Product: NC1=C=COC(OC2CC2)O1
Barrier: 35 ± 1 kcal/mol
Reaction energy: 8 ± 1 kcal/mol

Reactant: NC#CC=O.O=COC1CC1
Product: N=C=C=COC1CC1.O=CO
Barrier: 40 ± 1 kcal/mol
Reaction energy: 4 ± 1 kcal/mol

Reactant: NC#CC=O.O=COC1CC1
Product: N=C=C(C=O)OCOC1CC1
Barrier: 54 ± 1 kcal/mol
Reaction energy: 1 ± 1 kcal/mol

Reactant: C=C(CC)C(O)CO
Product: C=O.CC/C(C)=C\O
Barrier: 45 ± 1 kcal/mol
Reaction energy: 19 ± 1 kcal/mol

Reactant: C=C(CC)C(O)CO
Product: CC[C@@]1(C)O[C@@H]1CO
Barrier: 66 ± 1 kcal/mol
Reaction energy: 8 ± 1 kcal/mol

Reactant: C=C(CC)C(O)CO
Product: CC[C@@]1(C)OC[C@H]1O
Barrier: 66 ± 1 kcal/mol
Reaction energy: 6 ± 1 kcal/mol

Reactant: C=C(CC)C(O)CO
Product: C=C(O)C(=C)CC.O
Barrier: 74 ± 1 kcal/mol
Reaction energy: 6 ± 1 kcal/mol

Reactant: C=C(CC)C(O)CO
Product: CC[C@@H]1COC[C@H]1O
Barrier: 81 ± 1 kcal/mol
Reaction energy: -5 ± 1 kcal/mol

Reactant: C=C(CC)C(O)CO
Product: C=CCC.O=CCO
Barrier: 89 ± 1 kcal/mol
Reaction energy: 17 ± 1 kcal/mol

Reactant: CC[C@@H]1ON[C@]1(C)[SiH3]
Product: CC(=N)[SiH3].CCC=O
Barrier: 37 ± 2 kcal/mol
Reaction energy: -33 ± 1 kcal/mol

Reactant: CC[C@@H]1ON[C@]1(C)[SiH3]
Product: CC[C@H](O)[C@]1(C)N[SiH2]1
Barrier: 69 ± 2 kcal/mol
Reaction energy: -48 ± 1 kcal/mol

Reactant: CC1=COC(C)(CO)C1
Product: C[C@@H]1C[C@@]2(C)CO[C@@H]1O2
Barrier: 57 ± 1 kcal/mol
Reaction energy: -6 ± 1 kcal/mol

Reactant: CC1=COC(C)(CO)C1
Product: C/C(C=O)=C/C(C)CO
Barrier: 66 ± 1 kcal/mol
Reaction energy: 7 ± 1 kcal/mol

Reactant: CC1=COC(C)(CO)C1
Product: C=C(CO)CC(C)C=O
Barrier: 68 ± 1 kcal/mol
Reaction energy: 9 ± 1 kcal/mol

Reactant: CC1=COC(C)(CO)C1
Product: C/C(=C/C(C)C=O)CO
Barrier: 69 ± 1 kcal/mol
Reaction energy: 8 ± 1 kcal/mol

Reactant: CC1=COC(C)(CO)C1
Product: C[C@@]12CO[C@@](C)(CO1)C2
Barrier: 70 ± 1 kcal/mol
Reaction energy: -2 ± 1 kcal/mol

Reactant: CC1=COC(C)(CO)C1
Product: C/C(=C\O)CC(C)C=O
Barrier: 72 ± 1 kcal/mol
Reaction energy: 6 ± 1 kcal/mol